Computed reactions, easiest found (electronic energies, gas phase; reactants and products apart; closed-shell steps only)

{
 "reactant": "C1C[C@@H]2NC[C@H]12.SC#CCOCl",
 "reactions_kcal_mol": [
  {
   "product": "S/[C-]=C(/COCl)[NH+]1CC2CCC21",
   "reaction_energy": 7.0,
   "barrier": 15.5,
   "error": 0.8,
   "type": "addition"
  }
 ]
}

---

{
 "reactant": "C=C1[C@@H](C)[C@@H]1N.NC#CC#CF",
 "reactions_kcal_mol": [
  {
   "product": "C[C@H]1[C@H](N)[C@]12CC(N)=C=C=C2F",
   "reaction_energy": -38.3,
   "barrier": 22.2,
   "error": 0.8,
   "type": "[4+2] cycloaddition"
  }
 ]
}

---

{
 "reactant": "C#CC1CCC1",
 "reactions_kcal_mol": [
  {
   "product": "C#CC=C.C=C",
   "reaction_energy": 21.6,
   "barrier": 70.1,
   "error": 2.0,
   "type": "retro-[2+2] cycloaddition"
  },
  {
   "product": "C#CCCC=C",
   "reaction_energy": -3.0,
   "barrier": 71.0,
   "error": 2.0
  },
  {
   "product": "C#CC(C)C=C",
   "reaction_energy": -3.2,
   "barrier": 79.7,
   "error": 2.0
  },
  {
   "product": "C#CC(=C)CC",
   "reaction_energy": -7.1,
   "barrier": 81.5,
   "error": 2.0
  },
  {
   "product": "C=C1[C@H]2CC[C@@H]12",
   "reaction_energy": 6.5,
   "barrier": 84.7,
   "error": 2.0
  },
  {
   "product": "C#CCC1CC1",
   "reaction_energy": 2.7,
   "barrier": 115.6,
   "error": 0.3
  }
 ]
}

---

{
 "reactant": "CC#CCOC(=O)OC.[CH2-][S+](C)C",
 "reactions_kcal_mol": [
  {
   "product": "C/[C-]=C(/COC(=O)OC)C[S+](C)C",
   "reaction_energy": 0.4,
   "barrier": 20.6,
   "error": 0.9,
   "type": "addition"
  }
 ]
}

---

{
 "reactant": "CC(S)(C=O)CO",
 "reactions_kcal_mol": [
  {
   "product": "C[C@@]1(CO)S[C@@H]1O",
   "reaction_energy": 4.5,
   "barrier": 35.1,
   "error": 0.5
  },
  {
   "product": "C/C(S)=C/O.C=O",
   "reaction_energy": 23.5,
   "barrier": 38.7,
   "error": 0.5,
   "type": "loss of formaldehyde"
  },
  {
   "product": "C[C@@]1(S)CO[C@H]1O",
   "reaction_energy": 10.7,
   "barrier": 51.8,
   "error": 0.5
  },
  {
   "product": "C[C@@]1(S)CO[C@@H]1O",
   "reaction_energy": 8.8,
   "barrier": 54.0,
   "error": 0.5
  },
  {
   "product": "C=O.CC(=S)CO",
   "reaction_energy": 24.6,
   "barrier": 70.4,
   "error": 0.5,
   "type": "loss of formaldehyde"
  },
  {
   "product": "C[C@@]1(CO)S[C@H]1O",
   "reaction_energy": 5.4,
   "barrier": 78.1,
   "error": 0.5
  },
  {
   "product": "C=O.CC(S)C=O",
   "reaction_energy": 19.7,
   "barrier": 94.4,
   "error": 0.5,
   "type": "loss of formaldehyde"
  }
 ]
}

---

{
 "reactant": "CC1C/C1=C(/F)OC#N",
 "reactions_kcal_mol": [
  {
   "product": "CC1C/C1=C(/F)N=C=O",
   "reaction_energy": -29.6,
   "barrier": 66.1,
   "error": 0.7,
   "type": "[1,3] shift of a group"
  },
  {
   "product": "C#N.CC1C=C1C(=O)F",
   "reaction_energy": -1.3,
   "barrier": 68.0,
   "error": 2.1,
   "type": "loss of hydrogen cyanide"
  }
 ]
}